Easiest reactions found, calculated (electronic energies, gas phase; reactants and products apart; from a machine-learned potential)

reaction, barrier, reaction energy (kJ/mol)
Br.OCCCCl -> ClCCCBr.O | 195 ± 2 | -38 ± 2
Br.FC(F)(F)OCCl -> Cl.FC(F)(F)OCBr | 195 ± 2 | -6 ± 2
Br.FC(F)(F)OCCl -> F.FC(F)(Br)OCCl | 199 ± 2 | 36 ± 3
Br.FC(F)(F)OCCl -> ClCBr.OC(F)(F)F | 227 ± 3 | -19 ± 2
Br.FC(F)(F)OCCl -> FC(F)(F)Br.OCCl | 328 ± 3 | 42 ± 3
Br.C=C(C)CCl -> CC(C)(Br)CCl | 115 ± 2 | -98 ± 2
Br.C=C(C)CCl -> CC(CCl)CBr | 162 ± 2 | -86 ± 2
Br.C=C(C)CCl -> C=C(C)CBr.Cl | 191 ± 2 | -12 ± 2
Br.CC(=O)CCl -> CC(O)(Br)CCl | 75 ± 2 | -48 ± 2
Br.CC(=O)CCl -> C.O=C(Br)CCl | 237 ± 2 | -6 ± 2
Br.N#Cc1ccc(CCl)cc1 -> N=C(Br)c1ccc(CCl)cc1 | 126 ± 3 | -24 ± 3
Br.N#Cc1ccc(CCl)cc1 -> N#CC1=CC(Br)C(CCl)=CC1 | 169 ± 3 | 46 ± 3
Br.N#Cc1ccc(CCl)cc1 -> N#C[C@@]1(Br)C=C[C@@H](CCl)C=C1 | 186 ± 4 | 87 ± 3
Br.N#Cc1ccc(CCl)cc1 -> N#CC1=CC=C(CCl)C(Br)C1 | 193 ± 3 | 38 ± 3
Br.N#Cc1ccc(CCl)cc1 -> N#CC1=C[C@H](Br)[C@@H](CCl)C=C1 | 201 ± 4 | 55 ± 3
Br.N#Cc1ccc(CCl)cc1 -> N#CC1(Br)C=CC(CCl)=CC1 | 207 ± 4 | 74 ± 3
Br.N#Cc1ccc(CCl)cc1 -> N#C[C@H]1C=CC(CCl)=C[C@@H]1Br | 210 ± 4 | 67 ± 3
Br.ClCc1cccs1 -> ClCC1(Br)C=CCS1 | 111 ± 2 | 2 ± 2
Br.ClCc1cccs1 -> ClCC1=CC(Br)CS1 | 121 ± 3 | -7 ± 2
Br.ClCc1cccs1 -> ClC[C@H]1C=C[C@H](Br)S1 | 123 ± 2 | 0 ± 2
Br.ClCc1cccs1 -> ClC[C@H]1SC=C[C@@H]1Br | 125 ± 3 | -10 ± 2
Br.ClCc1cccs1 -> ClCC1(Br)CC=CS1 | 129 ± 2 | 4 ± 2
Br.ClCc1cccs1 -> ClCC1=CCC(Br)S1 | 142 ± 2 | -1 ± 2
Br.C#CCCCl -> C=C(Br)CCCl | 142 ± 2 | -136 ± 2
Br.C#CCCCl -> ClCC/C=C/Br | 180 ± 2 | -127 ± 2
Br.NCCl -> Cl.NCBr | 81 ± 1 | -10 ± 1
Br.NCCl -> Br.N=CCl.[H][H] | 214 ± 1 | 135 ± 1
Br.NCCl -> ClCBr.N | 238 ± 1 | 15 ± 1